[1,4] hydrogen shift: 10 computed examples (gas phase, no zero-point energy; closed-shell steps only)

reaction energy, barrier in kcal/mol
- C=N/N=C1\NC(C)C(=O)O1 → C=[NH+][N-]C1=NC(C)C(=O)O1: +11.4 ± 0.7, 23.1 ± 0.7
- CS(=O)C(=S)CC#N → C[S+](O)/C([S-])=C\C#N: -0.4 ± 0.6, 29.1 ± 0.6
- O=C(O)CCS(=O)[O-] → O=S(O)C/C=C(\[O-])O: +27.2 ± 0.6, 30.9 ± 0.6
- CS(=O)C(=S)CS(C)(=O)=O → C[S+](O)C(=S)C=S(C)(=O)[O-]: +5.6 ± 0.7, 30.9 ± 0.7
- CC(=O)NCC(C)=S → C/C([S-])=C/[NH+]=C(/C)O: +23.6 ± 0.6, 30.9 ± 0.6
- CC(=S)C(N)=O → C=C([S-])C(=[NH2+])O: +26.4 ± 0.4, 41.5 ± 0.4
- COC(=O)C(=S)Cc1ccccc1 → C=[O+]/C(O)=C(\[S-])Cc1ccccc1: +57.9 ± 2.2, 64.2 ± 0.9
- BO/C=C(\OC)C(Br)OC → BOC/C(=[O+]\[CH2-])C(Br)OC: +47.8 ± 0.7, 68.3 ± 0.7
- CC(C)=C(C)NN → C/C(=[NH+]\[NH-])C(C)C: +10.1 ± 0.5, 71.4 ± 0.5
- CC(=S)C#N → C=C([S-])C#[NH+]: +72.5 ± 2.0, 89.4 ± 2.0